Lowest calculated barriers found (gas phase, no zero-point energy; products apart; from a machine-learned potential, ±2 kJ/mol)

Reactions of C/C=C(/C(C)C)C(O)O
  C/C=C(\C=O)C(C)C.O   ΔE +21 kJ/mol   activation energy 187 kJ/mol
  C=C/C(=C/O)C(C)C.O   ΔE +64 kJ/mol   activation energy 265 kJ/mol
  CC[C@]1(C(C)C)O[C@@H]1O   ΔE +38 kJ/mol   activation energy 274 kJ/mol
  C=C/C(=C\O)C(C)C.O   ΔE +60 kJ/mol   activation energy 278 kJ/mol
  C/C=C/C(C)C.O=CO   ΔE -5 kJ/mol   activation energy 310 kJ/mol

Reactions of CCSC(=S)/N=N\C
  C=N/N=C(\S)SCC   ΔE -44 kJ/mol   activation energy 116 kJ/mol
  CC=S.CNN=C=S   ΔE +58 kJ/mol   activation energy 180 kJ/mol
  C=NN=C=S.CCS   ΔE +33 kJ/mol   activation energy 188 kJ/mol
  C/N=N\C(=S)S.C=C   ΔE +122 kJ/mol   activation energy 200 kJ/mol
  C=[NH+]/N=C(\[S-])SCC   ΔE -38 kJ/mol   activation energy 253 kJ/mol